Calculated reactions, lowest barriers found (gas phase, electronic energies; products apart; closed-shell steps only; machine-learned potential)

From C/C(Br)=C1/CCNC1
* Br.C=C=C1CCNC1, activation energy 2.65 ± 0.02 eV; energy change 1.50 ± 0.03 eV
* C=C(Br)C(=C)CCN, activation energy 2.91 ± 0.02 eV; energy change 0.54 ± 0.02 eV
* C/C(Br)=C1/[CH-]C[NH2+]C1, activation energy 2.97 ± 0.02 eV; energy change 2.45 ± 0.03 eV
* CC1=C(Br)CCNC1, activation energy 3.14 ± 0.02 eV; energy change -0.19 ± 0.02 eV
* C=NCC(=C)C(C)Br, activation energy 3.18 ± 0.09 eV; energy change 0.58 ± 0.02 eV
* C=C(CC=N)C(C)Br, activation energy 3.28 ± 0.09 eV; energy change 0.25 ± 0.02 eV
* C[C@@H](Br)[C@]12CCN1C2, activation energy 4.20 ± 0.02 eV; energy change 1.18 ± 0.02 eV

From C=C1NCC=C1Cl
* CC1=NCC=C1Cl, activation energy 2.86 ± 0.02 eV; energy change -0.42 ± 0.02 eV
* Cc1[nH]ccc1Cl, activation energy 3.10 ± 0.02 eV; energy change -0.90 ± 0.02 eV
* C=NC(=C)C(=C)Cl, activation energy 4.00 ± 0.02 eV; energy change 0.78 ± 0.02 eV

From OC[C@@]1([SiH3])CC[C@@H]1F
* C=C1CCC1F.O[SiH3], activation energy 1.82 ± 0.02 eV; energy change -0.29 ± 0.02 eV
* F.OCC1([SiH3])C=CC1, activation energy 2.72 ± 0.02 eV; energy change 0.84 ± 0.02 eV
* C=C([SiH3])CO.C=CF, activation energy 3.07 ± 0.09 eV; energy change 1.06 ± 0.02 eV
* C=O.F[C@H]1CC[C@H]1[SiH3], activation energy 3.91 ± 0.03 eV; energy change 0.87 ± 0.02 eV
* O[C@@]1([SiH3])CCC[C@@H]1F, activation energy 3.92 ± 0.03 eV; energy change -0.65 ± 0.02 eV
* O[C@@]1([SiH3])CC[C@H](F)C1, activation energy 3.98 ± 0.02 eV; energy change -0.67 ± 0.02 eV